Loss of hydrogen fluoride, calculated (electronic energies, gas phase; relative to separate molecules; closed-shell steps only; from a machine-learned potential)

(barrier; kJ/mol)
N.O=CF>>F.N.[C-]#[O+]  117 ± 1
CCC1(F)C=NCC=N1>>CCc1cnccn1.F  185 ± 3
C=C1COC(F)(OCCl)C1>>C=C1C=C(OCCl)OC1.F  189 ± 3
CC[C@@H]([C@@H](N)F)N(C)N>>CC/C(=C/N)N(C)N.F  196 ± 3
CCC(F)(CN)SC>>C/C=C(\CN)SC.F  215 ± 2
O=CF>>F.[C-]#[O+]  216 ± 1
CC#CO[C@@](C)(F)[C@@](C)(S)Cl>>C=C(OC#CC)C(C)(S)Cl.F  247 ± 3
O=C(O)OCC(F)(F)F>>F.O=C1OCC(F)(F)O1  315 ± 3